Easiest reactions found, calculated (gas phase, no zero-point energy; products apart)

reaction, barrier, reaction energy (kJ/mol)
CC(=O)C/C=[N+](\C)[O-]>>CN(O)C1CC(=O)C1  191 ± 3  20 ± 2
CC(=O)C/C=[N+](\C)[O-]>>CC(=O)C[C]N(C)O  202 ± 2  92 ± 2
CC(=O)C/C=[N+](\C)[O-]>>[CH2-]/[N+](O)=C\CC(C)=O  219 ± 2  127 ± 2
NC(=O)/C(=N\C=O)C(F)=C=O>>O=C=C(F)C1(/N=C\O)NC1=O  162 ± 3  152 ± 3
NC(=O)/C(=N\C=O)C(F)=C=O>>[NH3+]/C([O-])=C(\N=C=O)C(F)=C=O  265 ± 3  85 ± 3
C/N=C/[C@@]1(Cl)[C@H](C)C[C@H]1S>>CN/C=C(/Cl)C(C)CC=S  84 ± 3  13 ± 3
C/N=C/[C@@]1(Cl)[C@H](C)C[C@H]1S>>C[N-]/C=C(/Cl)C(C)CC=[SH+]  210 ± 9  187 ± 9
C/N=C/[C@@]1(Cl)[C@H](C)C[C@H]1S>>C/N=C/C1=C(S)CC1C.Cl  226 ± 3  62 ± 3
C/N=C/[C@@]1(Cl)[C@H](C)C[C@H]1S>>C[C@@H]1C[C@H]2SN(C)C[C@@]12Cl  252 ± 9  0 ± 3
C/N=C/[C@@]1(Cl)[C@H](C)C[C@H]1S>>C/N=C/[C@@H](Cl)[C@H](C)CC=S  279 ± 3  -1 ± 3
C/N=C/[C@@]1(Cl)[C@H](C)C[C@H]1S>>C/N=C/[C@]1(Cl)C=C[C@H]1C.S  326 ± 9  115 ± 3